Calculated reactions, lowest barriers found (electronic energies, gas phase; products apart; machine-learned potential)

From C[C@@H](O)O[C@H](O)Br
* Br.CC(O)OC=O, Ea = 24.8 ± 0.5 kcal/mol   energy change -2.5 ± 0.5 kcal/mol  (loss of hydrogen bromide)
* CC(O)O.O=CBr, Ea = 47.9 ± 0.5 kcal/mol   energy change 10.1 ± 0.5 kcal/mol
* CC=O.OC(O)Br, Ea = 49.8 ± 0.5 kcal/mol   energy change 14.2 ± 0.5 kcal/mol  (loss of acetaldehyde)
* C=COC(O)Br.O, Ea = 75.2 ± 0.5 kcal/mol   energy change 23.4 ± 0.5 kcal/mol  (loss of water)
* CC(=O)OC(O)Br.[H][H], Ea = 92.9 ± 0.5 kcal/mol   energy change 12.5 ± 0.5 kcal/mol  (loss of hydrogen)

From C=C(SC=N)C(=O)CCC
* C#N.CCCC(=O)C(C)=S, Ea = 34.4 ± 0.7 kcal/mol   energy change 5.4 ± 0.7 kcal/mol  (loss of hydrogen cyanide)
* C=C1SC(N)O/C1=C/CC, Ea = 51.5 ± 0.7 kcal/mol   energy change -0.4 ± 0.7 kcal/mol
* CC/C=C([O-])/C(C)=[S+]\C=N, Ea = 61.3 ± 0.8 kcal/mol   energy change 36.5 ± 2.1 kcal/mol  ([1,4] hydrogen shift)